Computed reactions, easiest found (gas phase, electronic energies; reactants and products apart; closed-shell steps only)

reaction, barrier, reaction energy (eV)
O[C@]12C[C@@]1(C(F)=S)C2 >> F.O=C1CC(=C=S)C1  1.27 ± 0.02  -0.38 ± 0.02
O[C@]12C[C@@]1(C(F)=S)C2 >> C=C(C[C]O)C(F)=S  1.36 ± 0.03  0.93 ± 0.02
O[C@]12C[C@@]1(C(F)=S)C2 >> F[C@@]1(S)O[C@]23C[C@@]21C3  2.87 ± 0.02  1.20 ± 0.02
O[C@]12C[C@@]1(C(F)=S)C2 >> CC1(C(F)=S)CC1=O  3.30 ± 0.02  -0.56 ± 0.02
C=CCC(=C)/C(N)=C/O >> C=CCC1=C(N)C(O)C1  1.74 ± 0.03  0.36 ± 0.03
C=CCC(=C)/C(N)=C/O >> C=C1C[C@@H](C)[C@@H](O)C1=N  2.00 ± 0.03  -0.84 ± 0.03
C=CCC(=C)/C(N)=C/O >> C=C1CCCC(O)C1=N  2.35 ± 0.03  -1.01 ± 0.03
C=CCC(=C)/C(N)=C/O >> C=C1C=CCC1(N)CO  2.56 ± 0.03  -0.56 ± 0.03
C=CCC(=C)/C(N)=C/O >> C=CC/C(C)=C(/N)C=O  2.73 ± 0.03  -0.41 ± 0.03
C=CCC(=C)/C(N)=C/O >> C=C/C=C1/C[C@@H](O)[C@H]1N  3.74 ± 0.03  0.34 ± 0.03
CC[C@@H](F)C#C[C@@H](C)N >> C#CC(F)CC.CC=N  3.01 ± 0.03  0.93 ± 0.03
CC[C@@H](F)C#C[C@@H](C)N >> CC[C@@H](F)C1=C(N)[C@@H]1C  3.70 ± 0.03  0.49 ± 0.03
CC[C@@H](F)C#C[C@@H](C)N >> CC[C@@H](F)/C=C1/N[C@@H]1C  3.98 ± 0.09  0.19 ± 0.03
CC[C@@H](F)C#C[C@@H](C)N >> CC[C@@H](F)/C=C1/C[C@H]1N  4.45 ± 0.03  0.21 ± 0.03
C=C(C)N=C=C(O)CCNC >> C=C=C.CNCCC(O)C#N  2.18 ± 0.03  0.40 ± 0.03
C=C(C)N=C=C(O)CCNC >> CNCCC([O-])=C=[N+]=C(C)C  2.23 ± 0.03  0.05 ± 0.03
C=C(C)N=C=C(O)CCNC >> C=CC.CNCCC(=O)C#N  2.85 ± 0.03  -0.45 ± 0.03
CCN=C=CN(O)CC >> CC[N+]#CCN([O-])CC  2.65 ± 0.03  0.79 ± 0.03
NCCSCN >> C=N.NCCS  2.37 ± 0.02  0.93 ± 0.02
NCCSCN >> C=CSCN.N  2.87 ± 0.02  0.59 ± 0.02
NCCSCN >> NCC[NH2+]C[S-]  2.93 ± 0.02  0.99 ± 0.02
CNSC(N)F.O/C=C/C1NO1 >> CN(S[C@@H](N)F)[C@H](CO)[C@H]1NO1  2.85 ± 0.04  -0.64 ± 0.04
CCC1=C(C(=N)O)C=CC1 >> CCC1=C(C(N)=O)C=CC1  1.48 ± 0.03  -0.50 ± 0.03
CCC1=C(C(=N)O)C=CC1 >> C/C=C1/CC=C/C1=C(/N)O  1.78 ± 0.03  0.60 ± 0.03
CCC1=C(C(=N)O)C=CC1 >> CC[C@@H]1CC=C[C@]12NC2=O  2.61 ± 0.03  1.17 ± 0.03
CCC1=C(C(=N)O)C=CC1 >> CCC1=C(C#N)C=CC1.O  2.78 ± 0.03  0.33 ± 0.03
CCC1=C(C(=N)O)C=CC1 >> OC1=C2C=CCC2CCN1  3.39 ± 0.09  0.13 ± 0.03
CCC1=C(C(=N)O)C=CC1 >> CCC1=CC=CC1.N#CO  4.52 ± 0.03  1.39 ± 0.03